Lowest calculated barriers found (electronic energies, gas phase; relative to separate molecules; from a machine-learned potential)

From CNC#CC=S.NC1(F)CSS1

| product | reaction energy (kJ/mol) | barrier (kJ/mol) | kind |
|---|---|---|---|
| CNC1=C=CSSC(N)(F)CS1 | -182 ± 4 | 141 ± 9 |  |

---

From CC(=O)NCP(C)(C)=O

| product | reaction energy (kJ/mol) | barrier (kJ/mol) | kind |
|---|---|---|---|
| C=C1NCP(C)(C)(O)O1 | 152 ± 3 | 213 ± 3 |  |
| CC(=O)NC=P(C)(C)O | 128 ± 3 | 231 ± 3 | [1,3] hydrogen shift |
| C=P(C)(O)CNC(C)=O | 155 ± 3 | 249 ± 3 | [1,3] hydrogen shift |
| CP1(C)(O)CNC(=O)C1 | 147 ± 3 | 269 ± 3 |  |